Calculated reaction energies (gas phase, no zero-point energy; products apart, ions in contact)

reaction, reaction energy (eV)
C=NC(O)/C(C)=N/P>>CC1C(O)=NCN1P,-0.81 ± 0.02
C=NC(O)/C(C)=N/P>>CN1[C@H](O)[C@]1(C)N=P,0.97 ± 0.02
C=NC(O)/C(C)=N/P>>C=NC1O[PH2]2NC12C,1.41 ± 0.02
C=NC(O)/C(C)=N/P>>C/N=C\O.C=C=NP,1.30 ± 0.02
FC1=CO[C@H](Cl)[C@H]1Br>>Br.Fc1coc(Cl)c1,0.25 ± 0.03
FC1=CO[C@H](Cl)[C@H]1Br>>O=C/C(F)=C\C(Cl)Br,0.06 ± 0.02
FC1=CO[C@H](Cl)[C@H]1Br>>Cl.Fc1cocc1Br,0.25 ± 0.02
FC1=CO[C@H](Cl)[C@H]1Br>>O=C[C@@]1(F)[C@H](Cl)[C@H]1Br,0.56 ± 0.03
CS[C@]1(O)C(=O)[C@H]1C>>C/C=C(\O)C(=O)SC,-1.80 ± 0.02
CS[C@]1(O)C(=O)[C@H]1C>>CC1C(=O)C1=O.CS,1.29 ± 0.02
CS[C@]1(O)C(=O)[C@H]1C>>CC1C(=O)C1=[OH+].C[S-],2.64 ± 0.09
CS[C@]1(O)C(=O)[C@H]1C>>CS/C(O)=C(/C)C=O,-1.26 ± 0.02
C[C@H](O)[Si@H]1CS1>>CC(O)[Si-]1C[SH+]1,1.35 ± 0.02
C[C@H](O)[Si@H]1CS1>>C[C@@H]1[OH+]C[Si@H]1[S-],1.47 ± 0.02
C[C@H](O)[Si@H]1CS1>>C=C[SiH]1CS1.O,0.43 ± 0.02
C[C@H](O)[Si@H]1CS1>>C/C(O)=[SiH]/CS,1.70 ± 0.02